Calculated reaction path (gas phase, electronic energies; ±1.9 kJ/mol)

C=C(CC)C(O)C(C)=O → C=C(CC)[C@H]1O[C@]1(C)O

Start (Å)
C -0.487 0.630 -1.834
C -0.204 0.444 -0.544
C -1.220 0.637 0.551
C -1.292 2.089 1.023
C 1.180 0.022 -0.115
O 1.677 0.845 0.906
C 1.167 -1.428 0.368
C 0.652 -2.486 -0.561
O 1.563 -1.677 1.487
H 0.272 0.534 -2.598
H -1.485 0.894 -2.155
H -0.969 -0.004 1.399
H -2.200 0.321 0.187
H -1.596 2.737 0.201
H -0.319 2.420 1.377
H -2.015 2.197 1.830
H 1.845 0.054 -0.988
H 1.917 0.243 1.626
H 0.918 -2.271 -1.593
H 1.034 -3.454 -0.255
H -0.437 -2.497 -0.504

Saddle point (Å), 235 kJ/mol above the start
C -0.792 -0.017 -1.688
C -0.486 0.329 -0.435
C -1.434 1.070 0.459
C -0.973 2.509 0.689
C 0.898 0.081 0.142
O 1.001 0.183 1.519
C 1.365 -1.340 0.145
C 0.676 -2.538 -0.367
O 2.479 -1.524 0.764
H -0.075 -0.502 -2.339
H -1.767 0.191 -2.104
H -1.479 0.560 1.422
H -2.427 1.056 0.011
H -0.914 3.051 -0.255
H 0.007 2.514 1.162
H -1.668 3.036 1.341
H 1.622 0.709 -0.412
H 2.456 -0.665 1.323
H 0.864 -2.599 -1.443
H 1.042 -3.435 0.121
H -0.397 -2.417 -0.247

Product (Å), 81 kJ/mol from the start
C -0.820 0.002 -1.842
C -0.548 0.364 -0.586
C -1.533 1.061 0.307
C -1.038 2.436 0.754
C 0.808 0.138 -0.014
O 0.855 -0.382 1.346
C 1.377 -1.178 0.298
C 0.689 -2.473 0.016
O 2.747 -1.361 0.329
H -0.084 -0.500 -2.456
H -1.786 0.205 -2.283
H -1.702 0.441 1.189
H -2.483 1.155 -0.218
H -0.846 3.077 -0.106
H -0.115 2.350 1.329
H -1.777 2.925 1.386
H 1.522 0.942 -0.175
H 3.144 -0.563 0.688
H 1.055 -2.888 -0.921
H 0.916 -3.174 0.818
H -0.383 -2.326 -0.050

Changing bonds at start, saddle and product (Å; atoms numbered as listed): O6–H18 0.97, 1.69, 2.39; O6–C7 2.39, 2.08, 1.42; O9–H18 1.96, 1.03, 0.96


N[C@]1(O)CN[C@H]2C[C@H]21 → N=C1CN[C@H]2C[C@@H]12.O (loss of water)

Start (Å)
N -1.700 1.073 0.718
C -0.399 0.502 0.483
O 0.450 0.528 1.636
C 0.369 1.255 -0.612
N 1.201 0.261 -1.294
C 0.463 -0.987 -1.234
C 0.629 -1.837 -0.011
C -0.542 -0.894 -0.115
H -1.597 2.004 1.105
H -2.214 0.525 1.397
H 0.164 -0.172 2.228
H 0.973 2.064 -0.206
H -0.356 1.660 -1.318
H 2.079 0.163 -0.803
H 0.206 -1.452 -2.174
H 0.415 -2.892 -0.099
H 1.427 -1.577 0.669
H -1.540 -1.292 -0.226

Saddle point (Å), 212 kJ/mol above the start
N -1.405 1.074 1.060
C -0.719 0.474 0.128
O 0.817 0.821 1.819
C 0.218 1.164 -0.813
N 1.049 0.094 -1.370
C 0.267 -1.131 -1.292
C 0.261 -1.829 0.023
C -0.892 -0.904 -0.341
H -0.712 1.640 1.611
H -1.962 0.467 1.644
H 1.697 0.873 2.204
H 0.798 1.944 -0.336
H -0.406 1.586 -1.610
H 1.848 -0.001 -0.755
H 0.124 -1.688 -2.206
H 0.010 -2.879 0.038
H 0.918 -1.459 0.799
H -1.882 -1.317 -0.460

Product (Å), 7 kJ/mol from the start
N -1.352 0.845 0.948
C -0.592 0.098 0.252
O 0.125 3.273 1.334
C 0.742 0.557 -0.286
N 0.958 -0.283 -1.474
C 0.213 -1.510 -1.295
C 0.328 -2.250 -0.001
C -0.825 -1.280 -0.231
H -0.529 2.556 1.312
H -2.198 0.352 1.223
H -0.300 3.987 1.808
H 1.497 0.412 0.495
H 0.725 1.614 -0.533
H 1.940 -0.471 -1.618
H -0.034 -2.050 -2.196
H 0.062 -3.295 0.009
H 1.099 -1.962 0.699
H -1.832 -1.661 -0.300

Bond lengths, start to saddle to product (Å; atoms in order): N1–H9 1.01, 1.05, 1.93; C2–O3 1.43, 2.31, 3.43; O3–H9 2.58, 1.75, 0.97